Loss of ethanol, calculated reaction energy (gas phase, no zero-point energy; products apart; closed-shell steps only; ±0.6 kcal/mol)

(reaction energy; kcal/mol)
CCOC(O)/C=N\C → C/N=C\C=O.CCO: 15.6
CCOCC(CC)C(=O)F → C=C(CC)C(=O)F.CCO: 13.6
CCOP1CCSC1 → C1=PCCS1.CCO: 31.2
CCO[C@H](N)[C@@](C)(Cl)OC → CCO.COC(C)(Cl)C=N: 17.1
CCOP1CCSC1 → C1=PCSC1.CCO: 36.0
CCONC(NC)C(=O)NC → CCO.CNC(=N)C(=O)NC: -35.1
O=S(=O)(O)CCO → CCO.O=S(=O)=O: 27.2
CCOC(=O)C(C)Cl → CC(Cl)=C=O.CCO: 46.9
CCOC(O)/C=N\C → CCO.CN=C=CO: 33.0